Computed reactant, transition state and product (gas phase, electronic energies; ±2 kJ/mol)

CC(=O)CCOC(C)=O.[N-]=[N+]=[N-] → C=C([O-])CCOC(C)=O.[N-]=[N+]=N (hydrogen transfer between molecules)

22
reactant, positions in Å
C 1.53 -0.74 2.90
C 1.46 0.24 1.78
O 2.34 0.47 0.99
O 0.25 0.84 1.74
C -0.05 1.55 0.53
C -0.44 0.56 -0.55
C -0.91 1.21 -1.82
C -1.14 0.27 -2.97
O -1.10 2.41 -1.90
H 2.57 -0.97 3.11
H 1.00 -1.63 2.56
H 1.03 -0.35 3.79
H -0.88 2.20 0.78
H 0.80 2.16 0.23
H -1.24 -0.10 -0.21
H 0.39 -0.11 -0.77
H -1.76 0.75 -3.72
H -1.56 -0.67 -2.61
H -0.16 0.04 -3.41
N -0.11 -2.60 0.76
N -0.91 -2.52 -0.11
N -1.71 -2.41 -0.98

22
transition state, 103 kJ/mol above the reactant
C 2.59 -0.46 2.86
C 2.21 0.24 1.59
O 2.92 0.29 0.61
O 1.00 0.77 1.69
C 0.43 1.35 0.48
C -0.23 0.30 -0.36
C -1.12 0.95 -1.44
C -1.21 0.26 -2.66
O -1.77 1.96 -1.10
H 3.67 -0.64 2.88
H 2.08 -1.42 2.89
H 2.28 0.11 3.73
H -0.31 2.07 0.83
H 1.23 1.87 -0.06
H -0.88 -0.30 0.28
H 0.51 -0.37 -0.81
H -1.74 0.75 -3.47
H -2.19 -0.96 -2.23
H -0.38 -0.37 -2.95
N -3.61 -1.98 0.23
N -3.23 -1.90 -0.85
N -2.85 -1.88 -2.00

22
product, 102 kJ/mol relative to the reactant
C 2.70 -0.41 2.90
C 2.28 0.22 1.60
O 2.98 0.24 0.61
O 1.06 0.73 1.69
C 0.46 1.26 0.47
C -0.26 0.19 -0.31
C -1.14 0.86 -1.38
C -1.05 0.36 -2.67
O -1.92 1.76 -0.96
H 3.77 -0.56 2.91
H 2.20 -1.37 3.00
H 2.39 0.21 3.74
H -0.25 2.01 0.81
H 1.25 1.73 -0.12
H -0.91 -0.35 0.38
H 0.45 -0.51 -0.75
H -1.59 0.85 -3.47
H -2.36 -0.94 -2.30
H -0.24 -0.31 -2.93
N -3.86 -1.92 0.07
N -3.46 -1.76 -0.99
N -3.10 -1.70 -2.16

Changing bonds at start, saddle and product (Å; atoms numbered as listed): C8-H18 1.09, 1.63, 1.88; H18-N22 2.39, 1.16, 1.07


COCc1ccc(C(=O)OC)o1 → C=C1CC=C(C(=O)OC)O1.C=O (loss of formaldehyde)

22
reactant, positions in Å
C -1.40 -1.29 0.54
C -0.16 -1.97 0.42
C 0.81 -1.01 0.37
O 0.25 0.22 0.45
C -1.09 0.04 0.55
C 2.29 -1.07 0.23
O 2.75 -0.65 -1.04
C 2.37 -1.54 -2.07
C -1.98 1.20 0.66
O -3.18 1.10 0.73
O -1.31 2.35 0.67
C -2.15 3.51 0.78
H -2.39 -1.70 0.61
H 0.01 -3.03 0.38
H 2.61 -2.09 0.45
H 2.75 -0.39 0.95
H 1.29 -1.58 -2.19
H 2.83 -1.18 -2.98
H 2.74 -2.55 -1.86
H -2.74 3.47 1.69
H -1.47 4.35 0.80
H -2.81 3.58 -0.08

22
transition state, 248 kJ/mol above the reactant
C -1.08 -1.16 0.15
C 0.19 -1.87 0.24
C 1.11 -0.89 0.71
O 0.50 0.35 0.72
C -0.81 0.13 0.41
C 2.47 -1.00 0.67
O 2.67 -1.19 -1.39
C 1.69 -1.81 -1.96
C -1.75 1.27 0.42
O -2.91 1.15 0.14
O -1.16 2.41 0.76
C -2.04 3.54 0.79
H -2.05 -1.56 -0.11
H 0.27 -2.91 0.49
H 2.91 -1.97 0.79
H 3.09 -0.13 0.79
H 0.72 -1.97 -1.05
H 1.07 -1.24 -2.66
H 1.84 -2.87 -2.22
H -2.83 3.39 1.51
H -1.41 4.38 1.07
H -2.47 3.70 -0.19

22
product, 95 kJ/mol relative to the reactant
C -0.50 -1.50 0.32
C 0.86 -2.10 0.44
C 1.70 -0.88 0.75
O 0.88 0.25 0.77
C -0.40 -0.19 0.50
C 3.00 -0.76 0.98
O 0.88 -1.62 -2.76
C 0.20 -0.63 -2.65
C -1.48 0.82 0.44
O -2.62 0.53 0.18
O -1.04 2.05 0.68
C -2.06 3.05 0.66
H -1.42 -2.02 0.09
H 0.93 -2.84 1.24
H 3.63 -1.64 0.96
H 3.44 0.20 1.19
H 1.18 -2.58 -0.48
H 0.63 0.34 -2.36
H -0.89 -0.65 -2.84
H -2.79 2.86 1.44
H -1.55 3.99 0.83
H -2.57 3.06 -0.30

Bond lengths, start to saddle to product (Å; atoms in order): C6-O7 1.41, 2.08, 4.38; C8-H17 1.09, 1.34, 3.08; C2-H17 3.02, 1.40, 1.09


CC(C)=CC(=S)CF → C=C(C)/C=C(\S)CF ([1,5] hydrogen shift)

17
reactant, positions in Å
C -0.50 -2.23 0.42
C -0.41 -0.74 0.52
C -1.16 -0.13 1.66
C 0.31 -0.06 -0.41
C 0.53 1.36 -0.51
S -0.05 2.55 0.45
C 1.37 1.83 -1.68
F 1.99 0.79 -2.36
H -1.54 -2.54 0.34
H -0.11 -2.69 1.33
H 0.06 -2.62 -0.43
H -0.49 0.44 2.30
H -1.66 -0.90 2.24
H -1.90 0.59 1.30
H 0.81 -0.65 -1.17
H 0.73 2.36 -2.38
H 2.14 2.51 -1.32

17
transition state, 105 kJ/mol above the reactant
C -0.69 -2.21 0.31
C -0.27 -0.82 0.68
C -0.93 -0.16 1.72
C 0.64 -0.15 -0.17
C 0.56 1.20 -0.44
S -0.45 2.33 0.36
C 1.27 1.76 -1.64
F 1.89 0.78 -2.39
H -1.78 -2.30 0.35
H -0.28 -2.93 1.03
H -0.35 -2.49 -0.69
H -0.35 0.46 2.39
H -1.76 -0.68 2.20
H -1.18 1.05 1.06
H 1.21 -0.74 -0.87
H 0.55 2.28 -2.27
H 2.05 2.46 -1.33

17
product, 21 kJ/mol relative to the reactant
C -1.04 -2.12 0.15
C -0.48 -0.84 0.70
C -0.82 -0.38 1.91
C 0.51 -0.18 -0.16
C 0.57 1.12 -0.50
S -0.52 2.41 -0.02
C 1.62 1.65 -1.44
F 2.51 0.66 -1.82
H -1.73 -2.58 0.85
H -0.24 -2.83 -0.06
H -1.56 -1.94 -0.79
H -0.37 0.52 2.32
H -1.53 -0.91 2.52
H -1.41 1.62 0.58
H 1.25 -0.82 -0.63
H 1.16 2.04 -2.34
H 2.20 2.44 -0.96

Bond lengths, start to saddle to product (Å; atoms in order): C3-H14 1.09, 1.41, 2.47; S6-H14 2.82, 1.63, 1.34